Isomers by computed energy, kcal/mol (electronic energies, gas phase; best shapes found; ±0.6 kcal/mol)

NC1CCC(SP)=C1O  0.0
N[C@H]1CC[C@@](P)(S)C1=O  3.5
NC1=C(O)C(P)(S)CC1  8.6
N[C@H]1CC[C@]2(S)P[C@]12O  21.5

C/N=C/c1cccn1O  0.0
CN=C=C1C=CCN1O  38.3
C/C=C\C(=C=NC)N=O  43.7

C[C@H]1C[C@H](F)C(=O)CS1  0.0
C[C@H]1C[C@@H](F)C(=O)CS1  1.2
C[C@]1(S)CC(=O)[C@@H](F)C1  4.6
C=C1C[C@H](F)[C@H](O)CS1  9.2
CC(=O)C(F)CC(C)=S  12.6
C=C(O)C(F)CC(C)=S  23.6
C=C(O)C(F)/C=C(\C)S  28.1
C=C(C)SC/C(O)=C\F  31.3

CC[C@]12C[C@H](C)[C@@]1(O)N2C  0.0
C=C(CC)/C(=C\C)N(C)O  21.0
CCC1=C(N(C)O)C(C)C1  23.7